Calculated relative energies of isomers, eV (gas phase, electronic energies; best shapes found; machine-learned potential, ±0.03 eV)

isomer,energy
C#CCCC(=O)C(=O)CB(O)O,0.00
C=C=COC(=C)C(=O)CB(O)O,0.88
O=C1CC=C=CC1(O)CB(O)O,0.90
O=C(CB(O)O)C1CC=C=CO1,1.14

isomer,energy
CCC1=NNCC(C)C1,0.00
CCC1CC(C)(C)N=N1,0.02
C=C1CNNC(CC)C1,0.67
C=C(C)CC(CC)N=N,0.98
C=C(C)CN/N=C\CC,1.05